Lowest calculated barriers found (electronic energies, gas phase; products apart; closed-shell steps only; machine-learned potential)

**C=C1C[C@H](C)C[C@@H](C)N1**

| product | barrier (kcal/mol) | reaction energy (kcal/mol) |
|---|---|---|
| CC1=N[C@H](C)C[C@@H](C)C1 | 63 ± 1 | -5 ± 1 |
| C/C=C/C(C)CC(C)=N | 70 ± 1 | +13 ± 1 |
| C=CCC(C)CC(=C)N | 79 ± 1 | +18 ± 1 |
| C.C=C1CC(C)CC=N1 | 94 ± 2 | +16 ± 1 |
| C=CCC(C)CC(C)=N | 100 ± 1 | +15 ± 1 |
| C=C(CC(C)C)/N=C/C | 108 ± 1 | +15 ± 1 |